Isomers by computed energy, kcal/mol (electronic energies, gas phase; best shapes found; from a machine-learned potential, ±0.2 kcal/mol)

BC=C < B1CC1 < B=CC
0.0, 12.4, 17.8